Calculated relative energies of isomers, eV (gas phase, no zero-point energy; best shapes found; ±0.03 eV)

isomer,energy
C[C@@H]1[C@@H](C(=N)O)[C@@H]1C(=O)O,0.00
C[C@H]1[C@@H](C(=O)O)[C@H]1C(=N)O,0.20
C/C=C(\C=C(O)O)C(=N)O,0.46
C/C=C(/C=C(O)O)C(=N)O,0.71
C[C@@H]1/C(=C(/N)O)[C@@H]1C(=O)O,0.94
C[C@@H]1/C(=C(/[NH3+])[O-])[C@@H]1C(=O)O,1.68